Calculated reactions, lowest barriers found (gas phase, no zero-point energy; reactants and products apart)

product, barrier, reaction energy (kcal/mol)

# CCC1C(=O)NCC(=N)C1=O
CCC1C(=O)C(=N)CN=C1O	44.6 ± 0.8	10.8 ± 0.8
CCC1=C([O-])C(=N)C[NH2+]C1=O	63.5 ± 0.8	23.2 ± 0.8
CC/C=C(\O)C(=N)CN=C=O	72.1 ± 0.8	19.8 ± 0.8
CCC(C=O)C(=O)C(=N)C=N	89.0 ± 0.8	31.7 ± 0.8
CCCC(=O)C(=N)CN=C=O	92.1 ± 0.8	9.8 ± 0.8
C=NC(=O)C(CC)C(=O)C=N	102.3 ± 2.1	29.0 ± 0.8


# CC(=O)NC=N.F
CC(=O)NC(N)F	24.9 ± 0.6	-9.1 ± 0.5
CC(O)(F)NC=N	34.2 ± 0.5	-1.7 ± 0.5


# C=CC(=C)OC.CC(C)(C)C=N
C=C=C(CC(N)C(C)(C)C)OC	46.1 ± 0.8	-1.4 ± 0.8


# CC(=O)C/C(C)=C(/N)[O-]
C/C(=C/C(C)O)C(=N)[O-]	49.2 ± 0.6	-3.8 ± 0.6
CC(=O)CC(C)C(=N)[O-]	49.4 ± 0.6	-7.5 ± 0.6
C=C(CC(C)O)C(=N)[O-]	51.7 ± 0.7	-5.4 ± 0.6
C/C([O-])=C/C(C)C(N)=O	54.3 ± 0.6	-17.0 ± 0.6


# C[Si](C)(C)C=N.O=CO
C[Si](C)(C)C(N)OC=O	3.0 ± 0.6	-17.5 ± 0.7


# Cl.N=COC(F)(F)F
NC(Cl)OC(F)(F)F	17.3 ± 0.6	-11.0 ± 0.6
N=CCl.OC(F)(F)F	35.9 ± 0.6	-1.4 ± 0.6